Calculated barriers (electronic energies, gas phase; relative to separate molecules; closed-shell steps only; from a machine-learned potential)

{"reactant": "CCO[C@H](C(C)=O)[C@H](S)NC", "reactions_kcal_mol": [{"product": "CCO[C@H](C(C)=O)[C@H]([S-])[NH2+]C", "barrier": 30.2, "error": 0.8, "type": "[1,3] hydrogen shift"}, {"product": "CC=O.CNC(S)/C=C(\\C)O", "barrier": 61.5, "error": 0.8, "type": "loss of acetaldehyde"}, {"product": "C=C(O)[C@@H](OCC)[C@H](S)NC", "barrier": 72.2, "error": 0.8, "type": "[1,3] hydrogen shift"}, {"product": "C.CCO[C@@H]1C(=O)S[C@@H]1NC", "barrier": 79.3, "error": 0.8, "type": "loss of methane"}]}


{"reactant": "C=C[C@]1(S)C=C[C@@H]1N", "reactions_kcal_mol": [{"product": "C=C/C(S)=C\\C=C\\N", "barrier": 16.3, "error": 0.6, "type": "ring opening"}, {"product": "C=C[C@]12S[C@H]1C[C@@H]2N", "barrier": 59.5, "error": 0.6}]}


{"reactant": "COC(=O)/C=C/C1CO1.Cl", "reactions_kcal_mol": [{"product": "CO[C@](O)(Cl)/C=C/[C@H]1CO1", "barrier": 21.0, "error": 0.7, "type": "addition"}, {"product": "CO.O=C(Cl)/C=C/C1CO1", "barrier": 34.6, "error": 0.7}, {"product": "COC(=O)C[C@H](Cl)[C@H]1CO1", "barrier": 40.8, "error": 0.7, "type": "addition"}, {"product": "C=CC1CO1.COC(=O)Cl", "barrier": 68.2, "error": 0.7}]}


{"reactant": "C=CC/C=C/C(=O)OC.CN", "reactions_kcal_mol": [{"product": "CNCCC/C=C/C(=O)OC", "barrier": 50.0, "error": 0.8, "type": "addition"}]}


{"reactant": "C=C/C=C/C(=O)OC.C=CC=C", "reactions_kcal_mol": [{"product": "C=C[C@H]1CC=CC[C@@H]1C(=O)OC", "barrier": 21.2, "error": 0.5, "type": "[4+2] cycloaddition"}, {"product": "C=C[C@H]1CC=C[C@H](C(=O)OC)C1", "barrier": 22.6, "error": 0.5, "type": "[4+2] cycloaddition"}]}


{"reactant": "CN(N)C=C=S.CSC(C)CS", "reactions_kcal_mol": [{"product": "CS[C@](C)(CS)[C@H]1S[C@@H]1N(C)N", "barrier": 26.6, "error": 2.2}]}


{"reactant": "CCC1(C(C)=C=N)NN1", "reactions_kcal_mol": [{"product": "CC/C(NN)=C(\\C)C#N", "barrier": 37.0, "error": 0.7}, {"product": "CC/C(=[NH+]/[NH-])C(C)=C=N", "barrier": 48.0, "error": 0.6, "type": "ring opening"}, {"product": "CC#CNNC(=N)CC", "barrier": 62.7, "error": 0.6}, {"product": "CCC1(C2(C)C=N2)NN1", "barrier": 65.7, "error": 0.7}]}


{"reactant": "COC(=O)/C=C/OC(C)=O.CS", "reactions_kcal_mol": [{"product": "CO/C(O)=C/C(CS)OC(C)=O", "barrier": 57.3, "error": 0.8, "type": "addition"}]}